Easiest reactions found, calculated (gas phase, electronic energies; relative to separate molecules; products apart, ions in contact; from a machine-learned potential)

{"reactant": "O=NC1=C(CCl)CC1", "reactions_kj_mol": [{"product": "O/N=C1/CC/C1=C\\Cl", "barrier": 103, "reaction_energy": -76, "error": 9, "type": "[1,5] hydrogen shift"}, {"product": "C=C(CCl)C(=C)N=O", "barrier": 152, "reaction_energy": -23, "error": 9, "type": "ring opening"}, {"product": "ClC12CCC1=NOC2", "barrier": 184, "reaction_energy": -51, "error": 9}, {"product": "ClCC12CCC1=NO2", "barrier": 203, "reaction_energy": 76, "error": 9, "type": "ring closure (ring of 4)"}, {"product": "[O-][N+]#CCC/C=C\\Cl", "barrier": 243, "reaction_energy": -47, "error": 9}, {"product": "C=C1CC=C1N=O.Cl", "barrier": 265, "reaction_energy": 85, "error": 9, "type": "loss of hydrogen chloride"}, {"product": "O/N=C1\\CC=C1CCl", "barrier": 289, "reaction_energy": -51, "error": 9, "type": "[1,5] hydrogen shift"}]}

---

{"reactant": "CC/C=C(\\C)CC(C)P", "reactions_kj_mol": [{"product": "C=C(C)CCC.CC=P", "barrier": 187, "reaction_energy": 94, "error": 3}, {"product": "C=C(C)CCC.C=CP", "barrier": 249, "reaction_energy": 105, "error": 3}, {"product": "CCC[C@@]1(C)C[C@@H](C)P1", "barrier": 303, "reaction_energy": -21, "error": 3}, {"product": "C.C=CC(=C)CC(C)P", "barrier": 332, "reaction_energy": 78, "error": 9, "type": "loss of methane"}, {"product": "C.CC/C=C(\\C)CC=P", "barrier": 380, "reaction_energy": 81, "error": 9, "type": "loss of methane"}]}

---

{"reactant": "Cc1nc(=O)os1.N=C1CNSS1", "reactions_kj_mol": [{"product": "CC1=NC(O)(NC2=CNSS2)OS1", "barrier": 154, "reaction_energy": 41, "error": 4, "type": "addition"}, {"product": "CC1=NC(O)(N2CC(=N)SS2)OS1", "barrier": 163, "reaction_energy": 0, "error": 4, "type": "addition"}, {"product": "CC1(/N=C2/CNSS2)NC(=O)OS1", "barrier": 187, "reaction_energy": -55, "error": 4, "type": "addition"}, {"product": "CC(NC(=O)/N=C1\\CNSS1)=S=O", "barrier": 205, "reaction_energy": -18, "error": 4}, {"product": "C/C=N/C(=O)OS/N=C1\\CNSS1", "barrier": 295, "reaction_energy": 43, "error": 9}]}

---

{"reactant": "C=C=NC(=C)C.C=CC#CPC", "reactions_kj_mol": [{"product": "C=C=C=C(PC)N(C=C)C(=C)C", "barrier": 204, "reaction_energy": -51, "error": 4, "type": "addition"}]}

---

{"reactant": "C=C1[CH-][N+]#CC1.C[SiH](O)PO", "reactions_kj_mol": [{"product": "C=C1C=N[C@@H](O[Si@H](C)PO)C1", "barrier": 6, "reaction_energy": -344, "error": 9, "type": "addition"}, {"product": "CC1=C[N+]#CC1.C[SiH]([O-])PO", "barrier": 140, "reaction_energy": 52, "error": 9, "type": "hydrogen transfer between molecules"}, {"product": "C=C(C)[CH-][N+]#CO[SiH](C)PO", "barrier": 165, "reaction_energy": -156, "error": 9}, {"product": "C[Si@@H](O)POC[C@@H]1[CH-][N+]#CC1", "barrier": 203, "reaction_energy": -28, "error": 9, "type": "addition"}]}

---

{"reactant": "O=CCC(O)(O)C1(Cl)[BH2-][SH+]1", "reactions_kj_mol": [{"product": "O=CCC(O)(O)C(Cl)BS", "barrier": 107, "reaction_energy": -133, "error": 3}, {"product": "C=CO.O=C(O)C1(Cl)[BH2-][SH+]1", "barrier": 150, "reaction_energy": 34, "error": 3}, {"product": "Cl.O=CCC(O)(O)C1=[S+][BH2-]1", "barrier": 174, "reaction_energy": 80, "error": 3, "type": "loss of hydrogen chloride"}, {"product": "BC(=S)C(O)(O)CC=O.Cl", "barrier": 187, "reaction_energy": 76, "error": 3, "type": "loss of hydrogen chloride"}, {"product": "O.O=CCC(=O)C1(Cl)[BH2-][SH+]1", "barrier": 205, "reaction_energy": 27, "error": 3, "type": "loss of water"}, {"product": "OC1CC(O)(C2(Cl)[BH2-][SH+]2)O1", "barrier": 219, "reaction_energy": 32, "error": 3}]}

---

{"reactant": "CC(Br)O[Si](O)(O)Br", "reactions_kj_mol": [{"product": "CC=O.O[Si](O)(Br)Br", "barrier": 140, "reaction_energy": 73, "error": 2, "type": "loss of acetaldehyde"}, {"product": "Br.C=CO[Si](O)(O)Br", "barrier": 147, "reaction_energy": 96, "error": 2, "type": "loss of hydrogen bromide"}, {"product": "C[C@@H](Br)[OH+][Si@@]([O-])(O)Br", "barrier": 228, "reaction_energy": 200, "error": 2, "type": "[1,3] hydrogen shift"}, {"product": "O[Si](O)(Br)OCCBr", "barrier": 289, "reaction_energy": 14, "error": 3}, {"product": "C=CBr.O[Si](O)(O)Br", "barrier": 296, "reaction_energy": 79, "error": 2}, {"product": "CC(=O)Br.O[SiH](O)Br", "barrier": 300, "reaction_energy": 168, "error": 2}]}

---

{"reactant": "C=C(Cl)N(C)P.CC(N)NS", "reactions_kj_mol": [{"product": "C/C(Cl)=[N+](/C)[PH-].CC(N)NS", "barrier": 143, "reaction_energy": 41, "error": 3}, {"product": "C[C@@H](N)N(S)[C@@](C)(Cl)N(C)P", "barrier": 187, "reaction_energy": -80, "error": 3, "type": "addition"}, {"product": "C[C@@H](N)NC[C@](S)(Cl)N(C)P", "barrier": 219, "reaction_energy": -99, "error": 3}, {"product": "C[C@@H](NS)NC[C@@H](Cl)N(C)P", "barrier": 403, "reaction_energy": -72, "error": 3, "type": "addition"}]}

---

{"reactant": "O=C1O[C@@H](S)[C@@]2(F)N[C@@H]1C2=O", "reactions_kj_mol": [{"product": "O=C(O)[C@@H]1N[C@](F)(C=S)C1=O", "barrier": 181, "reaction_energy": -12, "error": 3}, {"product": "N=C(F)C(S)OC(=O)C=C=O", "barrier": 214, "reaction_energy": -43, "error": 9}, {"product": "O=C1O[C@@H](S)[C@@]2(F)N3[C@@H]1[C@]32O", "barrier": 302, "reaction_energy": 98, "error": 3}]}

---

{"reactant": "C[C@@H]1N2[C@H](OBr)C[C@@]12C", "reactions_kj_mol": [{"product": "C[C@@H]1N(Br)[C@@]1(C)CC=O", "barrier": 138, "reaction_energy": -103, "error": 9}, {"product": "C=C1C[C@@H](OBr)N[C@H]1C", "barrier": 265, "reaction_energy": -117, "error": 3}]}

---

{"reactant": "BrC1C=NC1.PC1C=C1", "reactions_kj_mol": [{"product": "P[C@@H]1C[C@H]1[C@@H]1N=C[C@H]1Br", "barrier": 79, "reaction_energy": -237, "error": 3, "type": "addition"}, {"product": "P[C@@H]1C[C@H]1N1C=C(Br)C1", "barrier": 98, "reaction_energy": -171, "error": 3, "type": "addition"}, {"product": "Br[C@@H]1CN[C@H]1PC1C=C1", "barrier": 159, "reaction_energy": -99, "error": 9, "type": "addition"}]}

---

{"reactant": "N=C(O)[C@@H]1OC[C@@]1(S)NN", "reactions_kj_mol": [{"product": "NNC(=S)CO/C=C(\\N)O", "barrier": 118, "reaction_energy": -36, "error": 3}, {"product": "NN[C@]1(S)CO[C@H]1C(N)=O", "barrier": 163, "reaction_energy": -55, "error": 3, "type": "[1,3] hydrogen shift"}, {"product": "C=C(S)NN.N=C(O)C=O", "barrier": 207, "reaction_energy": 16, "error": 9, "type": "retro-[2+2] cycloaddition"}, {"product": "COC(C(=N)O)C(=S)NN", "barrier": 289, "reaction_energy": -81, "error": 3}]}